Loss of hydrogen cyanide, calculated reaction energy (gas phase, no zero-point energy; products apart; closed-shell steps only; machine-learned potential, ±2 kJ/mol)

reaction energy in kJ/mol
- N=CC(CN)C(=O)Br → C#N.NC/C=C(\O)Br: +94
- C/C=C(\C)C(C=N)CC → C#N.C/C=C(\C)CCC: +38
- C=NC(BN)C(=O)C(C)C → C#N.CC(C)/C(O)=C/BN: +24
- CC(C#N)C1=C(O)OCON1 → C#N.C/C=C1/NOCOC1=O: +31
- C=NC/C(=C/O)CCO → C#N.C=C(CO)CCO: +16
- N=COC(=O)Cl → C#N.O=C(O)Cl: +8
- N=CC(CN)C(=O)Br → C#N.NCCC(=O)Br: +32
- N#CC1(CN)C=CN1 → C#N.NCC1=CC=N1: +230
- C=C=C(N=C)C(C)N → C#N.CC#CC(C)N: +3
- C=NNC(CN)OC → C#N.COC(N)CN: -54
- C=NOC#CC → C#N.CC=C=O: -245
- C=NC1C=C(F)OC1 → C#N.FC1C=CCO1: -8